[1,4] hydrogen shift, calculated (electronic energies, gas phase; closed-shell steps only; from a machine-learned potential, ±0.6 kcal/mol)

(barrier, reaction energy; kcal/mol)
C/N=C(/CS)OC>>C/[NH+]=C(/C[S-])OC  11.7  10.4
C/C(=C\NO)C(N)(O)Br>>C[C@H](/C=[NH+]\[O-])[C@](N)(O)Br  39.0  -4.4
C/C(Cl)=N\N1PC1C>>C[C@H]1[P-]/[N+]1=N\[C@H](C)Cl  43.5  9.4
C=C(C(Cl)Cl)N(C)CBr>>C/C(C(Cl)Cl)=[N+](/C)[CH-]Br  54.7  32.4
CC(C#CNN)CO>>CC(/C=[C-]/[NH+]=N)CO  61.0  16.8
CCP1COC(=O)N(C)C1>>CCP1[CH-][N+](C)=C(O)OC1  99.0  58.2